Substituent effects on [R]C#C with acetaldehyde enolate (addition), computed (gas phase, electronic energies; relative to the pair in contact; lowest routes found)

R = formyl: C#CC=O.C=C[O-] → C=COC=C=C[O-]

barrier, kJ/mol
C#CC=O.C=C[O-] → C=COC=C=C[O-]: 44 ± 1
C#CC1CO1.C=C[O-] → C=CO/C=[C-]\C1CO1: 77 ± 1
C#Cc1cccs1.C=C[O-] → C=CO/C=[C-]\c1cccs1: 78 ± 3
C#CCC#N.C=C[O-] → C=CO/C=[C-]\CC#N: 81 ± 2
C#CC(=C)C.C=C[O-] → C=CO/C=[C-]\C(=C)C: 82 ± 1
C#CC#CC.C=C[O-] → C=COC=C=C=[C-]C: 83 ± 1